Isomers by computed energy, kJ/mol (electronic energies, gas phase; best shapes found)

isomer,energy
C=C(CC(=O)Br)C(C)C,0
C=C(Br)CC(=O)C(C)C,24 ± 3
C=C(Br)OC(=C)C(C)C,107 ± 3
CC(C)[C-]1CCC(Br)=[O+]1,222 ± 9

isomer,energy
C[C@H]1C(=N)C[C@@H](C)O[C@H]1C,0
C[C@H]1C(N)=C[C@@H](C)O[C@H]1C,13 ± 3
C=C[C@@H](C)/C(N)=C\[C@@H](C)O,90 ± 3